Calculated reactions (electronic energies, gas phase; reactants and products apart; from a machine-learned potential, ±3 kJ/mol)

reactant: FC1(OCl)S[PH:3]1.OC[C:2](Cl)=[CH2:1]
product: OC[C@@H:2](Cl)[CH2:1][P:3]1S[C@@]1(F)OCl
bonds: broken P3-H4; formed C1-P3, C2-H4
reaction energy: -137 kJ/mol
barrier: 95 kJ/mol

---

reactant: C=N[C:1]1=C2OC(=S)N[C:2]21C
product: C=N[C:1]c1oc(=S)[nH][c:2]1C
bonds: broken C1-C2
reaction energy: -191 kJ/mol
barrier: 2 kJ/mol

reactant: C=NC1=C2[O:1][C:2](=S)[NH:3][C:4]12C
product: C=NC1=[C:4](C)C1=[O:1].S=[C:2]=[NH:3]
bonds: broken O1-C2, N3-C4
reaction energy: -78 kJ/mol
barrier: 88 kJ/mol

reactant: C=NC1=C2OC(=[S:1])[NH:2]C12C
product: C=NC1=C2OC([SH:1])=[N:2]C12C
bonds: broken N2-H3; formed S1-H3
reaction energy: +36 kJ/mol
barrier: 170 kJ/mol